Easiest reactions found, calculated (gas phase, no zero-point energy; reactants and products apart; closed-shell steps only)

Reactions of C=CC1C2=C1C2.OCCCC=S
- OCCCCSCC=C1C2=C1C2: barrier 28.1 ± 0.8 kcal/mol; ΔE = -19.5 ± 0.9 kcal/mol  (addition)
Reactions of N[C@@H]1C[C@@H](PF)O1
- C=CN.O=CPF: barrier 39.7 ± 0.5 kcal/mol; ΔE = +14.4 ± 0.5 kcal/mol  (retro-[2+2] cycloaddition)
- NC(O)C/C=P\F: barrier 49.3 ± 0.5 kcal/mol; ΔE = -15.1 ± 0.5 kcal/mol
- NC(O)C/C=P/F: barrier 49.9 ± 0.5 kcal/mol; ΔE = -13.8 ± 0.5 kcal/mol
- F.NC1CC(=P)O1: barrier 67.8 ± 0.5 kcal/mol; ΔE = +25.6 ± 0.5 kcal/mol  (loss of hydrogen fluoride)
Reactions of CN[SiH2]C#N.SC1C=NCO1
- CN[SiH2]C(=N)[C@@H]1N=CO[C@H]1S: barrier 42.1 ± 0.8 kcal/mol; ΔE = -5.4 ± 0.8 kcal/mol  (addition)
- CN[SiH2]/C=N/[C@@H]1N=CO[C@@H]1S: barrier 42.7 ± 0.8 kcal/mol; ΔE = +2.6 ± 0.8 kcal/mol  (addition)
- CN[SiH2]C(=N)[C@@H]1N=CO[C@@H]1S: barrier 42.8 ± 0.8 kcal/mol; ΔE = -3.2 ± 0.8 kcal/mol  (addition)
- CN[SiH2]C(=N)SC1C=NCO1: barrier 45.7 ± 0.8 kcal/mol; ΔE = +0.5 ± 0.8 kcal/mol  (addition)
Reactions of NOC1C/C1=N\OCF
- N=C1CC1ON.O=CF: barrier 45.5 ± 2.1 kcal/mol; ΔE = -27.7 ± 0.6 kcal/mol
- N.O=C1C/C1=N\OCF: barrier 71.7 ± 0.7 kcal/mol; ΔE = -21.0 ± 0.6 kcal/mol  (loss of ammonia)